Easiest computed reactions found for C[Si](C)(C)C=C=O, by partner (gas phase, electronic energies; reactants and products apart; closed-shell steps only; ±3 kJ/mol)

| partner | products | barrier (kJ/mol) | reaction energy (kJ/mol) |
|---|---|---|---|
| hydroxylamine | C[Si](C)(C)CC(=O)NO | 164 | -134 |
| imidazole | C[Si](C)(C)[C@@H]1C(=O)[C@@H]2N=C[C@H]1N2 | 170 | 10 |
| 1-methoxybutadiene | C=C[C@@H]1[C@@H](OC)C(=O)[C@@H]1[Si](C)(C)C | 119 | -44 |
| trimethylamine | CN(C)CC(=O)C[Si](C)(C)C | 295 | -90 |
| hydrogen fluoride | C=C=O.C[Si](C)(C)F | 111 | -116 |
| nitrone | CN(O)CC(=C=O)[Si](C)(C)C | 92 | -86 |
| N,N-dimethylvinylamine | CN(C)/C=C/C(=O)C[Si](C)(C)C | 200 | -120 |
| hydrogen cyanide | [C-]#[N+]C(=O)C[Si](C)(C)C | 159 | -23 |
| formonitrile oxide | C[Si](C)(C)C(=C=O)/C=N\O | 72 | -162 |
| hydrazine | C[Si](C)(C)CC(=O)NN | 161 | -154 |
| ozone | C[Si](C)(C)C1OOOC1=O | 34 | -250 |
| cyclopentadiene | C[Si](C)(C)[C@@H]1C(=O)[C@@H]2C=C[C@H]1C2 | 129 | -98 |
| phosphaethene | C[Si](C)(C)C1PCC1=O | 90 | -134 |
| trimethylphosphine | CC(=O)C(P(C)C)[Si](C)(C)C | 284 | -93 |
| phosphine | C[Si](C)(C)CC(=O)P | 201 | -82 |
| ethanol | CCOC(=O)C[Si](C)(C)C | 170 | -144 |